C=CC=N with 10 partners: lowest computed barriers found (gas phase, electronic energies; relative to separate molecules; from a machine-learned potential)

barrier and reaction energy in kcal/mol
methylenetrimethylphosphorane → CP1(C)(C)CCC1C=N   12.6 ± 0.6   -12.9 ± 0.6
cyclopentadiene → N=C[C@@H]1C[C@H]2C=C[C@@H]1C2   16.2 ± 0.6   -25.6 ± 0.6
1,3-butadiene → N=CC1CC=CCC1   21.0 ± 0.6   -41.1 ± 0.6
isoprene → CC1=CCCC(C=N)C1   21.0 ± 0.7   -41.5 ± 0.6
1-methoxybutadiene → CO[C@@H]1C=CC[C@@H](C=N)C1   21.2 ± 0.7   -36.4 ± 0.7
silane → C/C=C\N[SiH3]   23.4 ± 0.4   -40.0 ± 0.3
vinyl alcohol → OC1CCC=CN1   26.3 ± 0.5   -39.9 ± 0.5
pyridine → N=C[C@@H]1C[C@H]2C=C[C@@H]1C=N2   30.1 ± 0.8   -3.0 ± 0.7
phosphine → C=CC(N)P   33.0 ± 2.0   -15.1 ± 0.3
trimethylphosphine → CP(C)CC/C=C\N   48.5 ± 0.6   -19.0 ± 0.6